Computed reactions, easiest found (gas phase, electronic energies; reactants and products apart)

C=C1O/[B-](=C/N)C(C)=[O+]1
* C=C1OB(C=N)C(C)O1, barrier 137 ± 3 kJ/mol   reaction energy -77 ± 3 kJ/mol
* C=C1OB(CN)C(=C)O1, barrier 278 ± 9 kJ/mol   reaction energy -82 ± 3 kJ/mol
* C=C=[B-](C=[NH2+])OC(=C)O, barrier 343 ± 3 kJ/mol   reaction energy 81 ± 3 kJ/mol
* C#C/[O+]=C(C)\[B-](O)=C/N, barrier 394 ± 3 kJ/mol   reaction energy 187 ± 3 kJ/mol

---

CN1C(=O)C[C@@H](N)O[C@@H]1CCl
* CN(C(=O)CC=N)C(O)CCl, barrier 199 ± 3 kJ/mol   reaction energy 46 ± 3 kJ/mol
* CC(=O)N(C)C(CCl)OC=N, barrier 428 ± 3 kJ/mol   reaction energy 35 ± 3 kJ/mol

---

CC1=C(C=O)S1.N=NC1(N)CN1
* CC1=CS1.N=NC1(N)CN1C=O, barrier 169 ± 4 kJ/mol   reaction energy -6 ± 4 kJ/mol